[4+2] cycloaddition: 6 computed examples (electronic energies, gas phase; relative to separate molecules; machine-learned potential)

(barrier, reaction energy; kJ/mol)
C=CC(C)=S.C=CNC(F)F | CC1=CCC(NC(F)F)CS1 | 63 ± 3 | -168 ± 3
C/C=C(\Cl)N1NS1.NC#CN=S | C[C@H]1SN=C=C(N)[C@]1(Cl)N1NS1 | 28 ± 9 | -144 ± 9
C=C1C=CCO1.NC1C=CON1 | N[C@H]1NO[C@@H]2CC3=C[C@H](CO3)[C@H]12 | 166 ± 4 | +28 ± 4
C=C1NC1N.C=C=C1C=CN1 | C=C1C2=C[C@H](C[C@@]13N[C@@H]3N)N2 | 115 ± 3 | -115 ± 3
C1=CCSCC1.FC1=CN=CC1 | F[C@]12C=N[C@H](C1)[C@H]1CCSC[C@H]12 | 75 ± 4 | -144 ± 4
Br/C=C\C1=CC1.CC(C)C(=O)S | CC(C)[C@]1(S)O[C@H](Br)C=C2C[C@H]21 | 152 ± 4 | -76 ± 4